Computed reactions, easiest found (gas phase, no zero-point energy; reactants and products apart; closed-shell steps only)

Reactions of CC1(F)CSC(=S)C1=O
- C=C1CSC(=S)C1=O.F: energy change 11.9 ± 0.6 kcal/mol   Ea = 61.2 ± 0.6 kcal/mol
- CC1=CSC(=S)C1=O.F: energy change 6.0 ± 0.6 kcal/mol   Ea = 61.4 ± 0.6 kcal/mol
- C[C@@]1(F)CS[C-]2[S+]3O[C@]231: energy change 47.5 ± 0.6 kcal/mol   Ea = 64.0 ± 2.1 kcal/mol
- O[C@@]12C[C@]1(F)CSC2=S: energy change 17.3 ± 0.6 kcal/mol   Ea = 71.8 ± 2.1 kcal/mol
- CC(F)(C=S)C(=O)C=S: energy change 28.6 ± 0.6 kcal/mol   Ea = 72.3 ± 0.6 kcal/mol

* * *

Reactions of C[C@@H]1C[C@@](O)(SCF)CN1
- C=S.CC1CC(=O)CN1.F: energy change 26.0 ± 0.7 kcal/mol   Ea = 38.9 ± 0.7 kcal/mol
- CC1CC(=O)CN1.FCS: energy change 11.8 ± 0.7 kcal/mol   Ea = 50.0 ± 0.7 kcal/mol
- CC1C=C(SCF)CN1.O: energy change 14.8 ± 0.7 kcal/mol   Ea = 70.0 ± 0.7 kcal/mol
- CC1CC(SCF)=CN1.O: energy change 10.1 ± 0.7 kcal/mol   Ea = 78.6 ± 0.7 kcal/mol
- CNC(C)CC(=O)SCF: energy change 1.5 ± 0.7 kcal/mol   Ea = 82.8 ± 0.7 kcal/mol
- C=NC(C)C[C]SCF.O: energy change 76.2 ± 0.7 kcal/mol   Ea = 85.3 ± 0.7 kcal/mol
- C.OC1(SCF)CC=NC1: energy change 14.9 ± 0.7 kcal/mol   Ea = 88.4 ± 2.1 kcal/mol

* * *

Reactions of N/N=C1/NOS1.NC(=O)P1CC1
- N/N=C1\SON1C(N)(O)P1CC1: energy change 1.1 ± 0.8 kcal/mol   Ea = 25.1 ± 0.8 kcal/mol

* * *

Reactions of O=C=C=C=C1CC12CO2
- O=C=C=C=C1CC(=O)C1: energy change -45.9 ± 0.4 kcal/mol   Ea = 36.6 ± 2.0 kcal/mol
- O=C=C=C1C/C1=C1\CO1: energy change 4.2 ± 0.4 kcal/mol   Ea = 42.8 ± 0.4 kcal/mol
- O=C1C#CC2=C(CO1)C2: energy change 10.1 ± 0.4 kcal/mol   Ea = 46.1 ± 0.4 kcal/mol
- O=C=C=C=C1CC1C=O: energy change -32.2 ± 0.4 kcal/mol   Ea = 47.1 ± 2.0 kcal/mol
- O=C=C=CC1=C(C=O)C1: energy change -21.0 ± 0.4 kcal/mol   Ea = 68.6 ± 0.4 kcal/mol
- O=CC#CC1=CC12CO2: energy change 8.7 ± 0.4 kcal/mol   Ea = 71.1 ± 0.4 kcal/mol

* * *

Reactions of O=C1CC=C1Cl
- C=CC(Cl)=C=O: energy change 4.4 ± 0.4 kcal/mol   Ea = 30.4 ± 0.4 kcal/mol
- O=C=C/C=C/Cl: energy change -2.0 ± 0.4 kcal/mol   Ea = 79.7 ± 0.5 kcal/mol
- O=C1C/C1=C\Cl: energy change 28.3 ± 0.4 kcal/mol   Ea = 88.9 ± 2.1 kcal/mol
- OC1=CC=C1Cl: energy change 48.8 ± 0.4 kcal/mol   Ea = 95.5 ± 0.4 kcal/mol
- O=C1[C@@H]2C[C@]12Cl: energy change 24.9 ± 0.4 kcal/mol   Ea = 96.7 ± 2.1 kcal/mol

* * *

Reactions of CC1=C[C@@H](C)[C@H](N)N1N
- C/C(=N\N)[C@@H]1[C@@H](C)[C@H]1N: energy change 15.6 ± 0.6 kcal/mol   Ea = 53.9 ± 0.6 kcal/mol
- CC1=NC(N)C=C1.CN: energy change 0.0 ± 0.6 kcal/mol   Ea = 92.7 ± 2.1 kcal/mol

* * *

Reactions of S=NC#CN1CO1
- C=O.N#CC#[N+][S-]: energy change -78.8 ± 2.1 kcal/mol   Ea = 0.8 ± 2.1 kcal/mol

* * *

Reactions of C[C@@H](O)N1C/C(=C\Cl)[C@@H]1C
- CC1NC/C1=C\Cl.CC=O: energy change 18.0 ± 0.7 kcal/mol   Ea = 41.7 ± 0.7 kcal/mol
- C=CN1C/C(=C\Cl)C1C.O: energy change 15.5 ± 0.7 kcal/mol   Ea = 55.1 ± 0.7 kcal/mol
- C[C@@H]1N2C[C@]1(CCl)O[C@@H]2C: energy change 0.8 ± 0.7 kcal/mol   Ea = 77.8 ± 0.8 kcal/mol